Lowest calculated barriers found (electronic energies, gas phase; products apart; ±0.03 eV)

CC[C@](O)(F)[C@@H](C)OC
→ CCC(=O)C(C)OC.F: reaction energy 0.47 eV, barrier 1.79 eV
→ CC/C(O)=C(/C)OC.F: reaction energy 1.02 eV, barrier 2.44 eV
→ CC[C@@](O)(OC)[C@H](C)F: reaction energy 0.12 eV, barrier 3.01 eV
→ C=CC(O)(F)CC.CO: reaction energy 0.90 eV, barrier 3.20 eV
→ C/C=C(/F)C(C)OC.O: reaction energy 1.09 eV, barrier 3.56 eV

CCC/C=C/CCN
→ C=CCCCC.C=N: reaction energy 1.04 eV, barrier 2.38 eV
→ C=C/C=C/CCC.N: reaction energy 0.47 eV, barrier 2.96 eV
→ CCCC1CCCN1: reaction energy -0.47 eV, barrier 4.18 eV
→ NCCC1CCCC1: reaction energy -0.57 eV, barrier 4.53 eV